Addition, calculated (electronic energies, gas phase; relative to separate molecules; closed-shell steps only; from a machine-learned potential)

(reaction energy, barrier; eV)
OC/C=C/CO.S=C1CC=C1S | OCC[C@@H](CO)[C@@]1(S)C=CC1=S | -0.85 ± 0.04 | 1.59 ± 0.04
Br.C=C(C)C=O | C/C(=C\O)CBr | -0.43 ± 0.02 | 1.34 ± 0.02
C#N.O=CCCl | C=NO/C=C\Cl | 1.48 ± 0.02 | 2.68 ± 0.02
C=C(Cl)C(O)Br.O=C1C2=C1C2 | C=C(Cl)[C@@H](Br)O[C@]12C[C@H]1C2=O | -2.19 ± 0.03 | 1.31 ± 0.03
C/C=C\C(C)F.N=CCO[C-]1C2O[S+]12 | CC[C@@H](N/C=C/O[C-]1C2O[S+]12)[C@@H](C)F | -0.72 ± 0.04 | 1.87 ± 0.04
Cc1ccc(C=O)cc1.Cl | C[C@@H]1C=CC(C=O)=C[C@H]1Cl | 0.74 ± 0.03 | 2.38 ± 0.03
Cl.c1coc(-c2ccncc2)c1 | ClC1CN=CC=C1c1ccco1 | 0.55 ± 0.04 | 2.33 ± 0.04
CC(C)C=O.c1c[nH]cn1 | CC(C)[C@@H](O)[C@H]1C=NC=N1 | 0.06 ± 0.03 | 1.52 ± 0.03
C=O.O=[O+][O-] | O=COOO | -2.86 ± 0.01 | 0.77 ± 0.09
COc1ccc(C=O)cc1.O=CO | COC1=CCC(C=O)(OC=O)C=C1 | 1.06 ± 0.02 | 2.55 ± 0.02